Lowest calculated barriers found (gas phase, no zero-point energy; reactants and products apart; closed-shell steps only; from a machine-learned potential)

C=C1C(C(O)SC)=NC1(O)O
1. C=C(C(=N)C(O)SC)C(=O)O; activation energy 41 ± 1 kcal/mol, ΔE = -31 ± 1 kcal/mol
2. C=C=C(N=C(O)O)C(O)SC; activation energy 42 ± 1 kcal/mol, ΔE = -2 ± 1 kcal/mol  (ring opening)
3. C=C1C(=O)N=C1C(O)SC.O; activation energy 46 ± 1 kcal/mol, ΔE = 5 ± 1 kcal/mol  (loss of water)
4. C=C1C(C=O)=NC1(O)O.CS; activation energy 52 ± 1 kcal/mol, ΔE = 19 ± 1 kcal/mol  (loss of methanethiol)

C=C(Cl)NO.O=NC(=O)CS
1. O=NC(O)(CS)C/C(Cl)=N/O; activation energy 5 ± 2 kcal/mol, ΔE = -34 ± 2 kcal/mol  (addition)
2. O=N/C(=C/S)OCC(Cl)NO; activation energy 49 ± 2 kcal/mol, ΔE = -13 ± 2 kcal/mol  (addition)

CCC(=C=C=S)/C(F)=C/F
1. CC1C(=C=S)/C1=C(\F)CF; activation energy 62 ± 2 kcal/mol, ΔE = 15 ± 1 kcal/mol
2. C=C.F/C=C(\F)C#CC=S; activation energy 63 ± 1 kcal/mol, ΔE = 35 ± 1 kcal/mol  (loss of ethylene)